Computed reactions, easiest found (electronic energies, gas phase; products apart, ions in contact; closed-shell steps only)

reaction, reaction energy, barrier (kcal/mol)
CC/C(NC)=C(\F)NN>>CCC(=C=NN)NC.F,+16.8 ± 0.6,56.1 ± 0.6
FC(F)CC1C[NH2+]1>>C=CC(F)F.C=[NH2+],+11.4 ± 0.5,57.1 ± 0.5
FC(F)CC1C[NH2+]1>>NCCC[C+](F)F,+35.4 ± 0.5,61.9 ± 0.5
FC(F)CC1C[NH2+]1>>C1=[NH+]C1.CC(F)F,+45.1 ± 0.5,92.2 ± 0.5
FC(F)CC1C[NH2+]1>>C[NH2+]/C=C/C(F)F,+4.2 ± 0.5,93.3 ± 2.1
FC(F)CC1C[NH2+]1>>FC[C@@H](F)[C@H]1C[NH2+]1,+13.4 ± 0.5,117.7 ± 0.5
C[C@@]1([SiH3])C[C@@H]1N>>C/C(=C/N)C[SiH3],-11.0 ± 0.4,57.2 ± 2.1
C[C@@]1([SiH3])C[C@@H]1N>>C=C([SiH3])CCN,-3.7 ± 0.4,61.2 ± 0.5